Easiest reactions found, calculated (electronic energies, gas phase; products apart; from a machine-learned potential, ±0.017 eV)

CC(=O)OC(=O)CCC=O
- C=C=O.O=CCCC(=O)O: barrier 1.73 eV, ΔE = 1.13 eV  (loss of ketene)
- CC(=O)O.O=C=CCC=O: barrier 1.78 eV, ΔE = 1.19 eV  (loss of acetic acid)
- CC(=O)OC1(O)CC=CO1: barrier 2.17 eV, ΔE = 0.26 eV
- CC(=O)OC1=CCC(O)O1: barrier 2.26 eV, ΔE = 0.65 eV
- CC(=O)OC1CCC(=O)O1: barrier 2.37 eV, ΔE = -0.58 eV
- C=C(O)OC(=O)CCC=O: barrier 3.33 eV, ΔE = 0.84 eV  ([1,3] hydrogen shift)
- CC(=O)O/C(O)=C\CC=O: barrier 3.41 eV, ΔE = 0.77 eV  ([1,3] hydrogen shift)